Substituent effects on [R]CN with methylenetrimethylphosphorane (addition), computed (gas phase, no zero-point energy; relative to separate molecules; lowest routes found; ±0.6 kcal/mol)

R = propynyl: C=P(C)(C)C.CC#CCN → CC#CCNP(C)(C)(C)C

barrier relative to R = H, reaction energy (kcal/mol)
R = cyclopropyl, -1, -9
R = amino, -3, -9
R = H, 0, -9
R = chloromethyl, -3, -9
R = propynyl, -3, -7
R = vinyl, -3, -7
(R = H: 23 kcal/mol)